Lowest calculated barriers found (gas phase, electronic energies; products apart)

From CCP(C[SiH2]N)OC
  CCP(N)C[SiH2]OC   barrier 219 ± 2 kJ/mol   ΔE = -10 ± 2 kJ/mol
  CCP(C)OC.N=[SiH2]   barrier 355 ± 2 kJ/mol   ΔE = +232 ± 2 kJ/mol
  COP(C)CC[SiH2]N   barrier 356 ± 2 kJ/mol   ΔE = +18 ± 2 kJ/mol
  CCP(OC)[SiH](C)N   barrier 437 ± 9 kJ/mol   ΔE = -7 ± 2 kJ/mol